Isomers, calculated energies in kJ/mol (gas phase, electronic energies; best shapes found; machine-learned potential, ±3 kJ/mol)

C/C(CC(C)N)=N\N < C/C(=C\C(C)N)NN < C[C@H]1C[C@@](C)(NN)N1
0, 58, 66

CC(=N)OC(C)C(C)=S < CC1=C(C)SNC(C)O1 < C/C=N\SC(C)C(C)=O < C=CNS/C(C)=C(/C)O
0, 18, 20, 73